Easiest reactions found, calculated (electronic energies, gas phase; products apart; closed-shell steps only; ±0.4 kcal/mol)

reactant: N#C/C(=C/Cl)CN
product: C=N.N=C=C=CCl
barrier: 65.9 kcal/mol
reaction energy: +62.2 kcal/mol

reactant: N#C/C(=C/Cl)CN
product: C=N.N#C/C=C/Cl
barrier: 75.6 kcal/mol
reaction energy: +24.5 kcal/mol

reactant: O[C@]12C[C@H]1N2
product: C=CC(=N)O
barrier: 24.0 kcal/mol
reaction energy: -59.4 kcal/mol

reactant: O[C@]12C[C@H]1N2
product: C=CN[C]O
barrier: 25.3 kcal/mol
reaction energy: -26.2 kcal/mol

reactant: O[C@]12C[C@H]1N2
product: C=C(O)C=N
barrier: 31.5 kcal/mol
reaction energy: -53.4 kcal/mol

reactant: O[C@]12C[C@H]1N2
product: CC1NC1=O
barrier: 71.1 kcal/mol
reaction energy: -37.4 kcal/mol